Calculated reactions, lowest barriers found (electronic energies, gas phase; relative to separate molecules; machine-learned potential, ±1.1 kcal/mol)

reaction, reaction energy, barrier (kcal/mol)
CC(=O)OCC(F)(F)F.Oc1ccccc1 >> C[C@@](O)(OCC(F)(F)F)[C@@H]1C=CC=CC1=O  16.5  33.3
CC(=O)OCC(F)(F)F.Oc1ccccc1 >> C[C@@]1(OCC(F)(F)F)O[C@H]2C=C[C@@H]1C=C2O  39.3  57.4
CC(=O)OCC(F)(F)F.Oc1ccccc1 >> C=C(OCC(F)(F)F)OC1CC=CC=C1O  46.5  66.8
CC(=O)OCC(F)(F)F.Oc1ccccc1 >> CC(=O)OC(C(F)(F)F)C1(O)C=CCC=C1  14.7  71.1